Lowest calculated barriers found (electronic energies, gas phase; products apart; from a machine-learned potential, ±1.8 kJ/mol)

**O=C(O)COC(=O)CC(=O)O**

| product | barrier (kJ/mol) | reaction energy (kJ/mol) |
|---|---|---|
| C=C(O)OCC(=O)O.O=C=O | 143 | 80 |
| O=C(O)/C=C(\O)OCC(=O)O | 287 | 43 |
| O.O=C=CC(=O)OCC(=O)O | 309 | 132 |
| CC(=O)OCC(=O)O.O=C=O | 316 | -37 |
| O=C(O)CC(=O)OC=C(O)O | 319 | 114 |
| COC(=O)CC(=O)O.O=C=O | 329 | -29 |